Isomers by computed energy, kcal/mol (gas phase, electronic energies; best shapes found; ±0.6 kcal/mol)

C=C1CC(=O)C(C)(C)S1 < C=C1CC(=S)C(C)(C)O1 < CC(C)(O)C1=CC(=S)C1 < C=C(C)C1(O)CC(=S)C1 < CC1(C)OC12CC(=S)C2
0, 14, 30, 33, 40

CC(=S)NCSBN < C/C(S)=N/CSBN < C=C(S)NCSBN < C=C([S-])[NH2+]CSBN
0, 11, 18, 36